Computed reactions and their energies (gas phase, electronic energies; relative to separate molecules; ±0.7 kcal/mol)

reaction, reaction energy (kcal/mol)
C=CC(C)F.CP(S)CF>>C[C@H](F)[C@@H](C)SP(C)CF  -24.7
C=CC(C)F.CP(S)CF>>CC(F)CCSP(C)CF  -22.8
C=CC(C)F.CP(S)CF>>C[C@@H](F)[C@@H](C)SP(C)CF  -24.6